Calculated reactions, lowest barriers found (gas phase, no zero-point energy; reactants and products apart; closed-shell steps only)

reaction, barrier, reaction energy (kJ/mol)
C#COCN=O.CN1OC1(C)C >> C#CO/C=N/O.CN1OC1(C)C  86 ± 4  -67 ± 4
CON=C=N.C[C@H](N)[C@H](N)Br >> CO/N=C(/[NH-])[NH2+][C@H](Br)[C@H](C)N  68 ± 3  4 ± 3
C/C(N)=C(/N)Cl.CCC(O)CP >> CC[C@H](CP)O[C@@](C)(N)[C@H](N)Cl  149 ± 4  -70 ± 4
C/C(N)=C(/N)Cl.CCC(O)CP >> C[C@@H](N)[C@@](N)(Cl)[C@H](C)[C@H](O)CP  415 ± 4  -69 ± 4
N/C=N\CCl.O=C1S[C@H]2C[C@@H]12 >> N[C@@H](/N=C/Cl)[C@@]1(O)S[C@H]2C[C@H]21  229 ± 3  16 ± 3
CC(=S)/N=C/N.CCC(O)C=S >> CC[C@H](O)[C@@H](S)N/C=N/C(C)=S  137 ± 4  -77 ± 4
CC(=S)/N=C/N.CCC(O)C=S >> CC[C@H](C=S)OS[C@H](C)/N=C/N  280 ± 4  37 ± 4
CC1=C[C@H]1S[C@@H](C)S >> C=C(C)[CH-][S+]1SC1C  152 ± 2  -38 ± 2
CC1=C[C@H]1S[C@@H](C)S >> CC(=S)S.CC1=CC1  157 ± 2  68 ± 2
CC1=C[C@H]1S[C@@H](C)S >> C[C-]1SC2C(C)C2[SH+]1  162 ± 2  72 ± 2
CC1=C[C@H]1S[C@@H](C)S >> CC1=CC1S.CC=S  188 ± 2  93 ± 2
CC1=C[C@H]1S[C@@H](C)S >> C=C1C=C1.CC(S)S  222 ± 2  141 ± 2
C=C(F)C[C@H]1O[C@H]1S >> C=C(F)CC(O)C=S  156 ± 2  -61 ± 2
C=C(F)C[C@H]1O[C@H]1S >> C[C@@]1(F)C[C@H]2O[C@H]2S1  191 ± 2  -88 ± 2
C=C(F)C[C@H]1O[C@H]1S >> C=C(F)CC(S)C=O  212 ± 2  -83 ± 2
C=C(F)C[C@H]1O[C@H]1S >> C=C(F)CC(=O)CS  219 ± 2  -104 ± 2
C=C(F)C[C@H]1O[C@H]1S >> C=C(F)/C=C/C(O)S  253 ± 2  -63 ± 2
C=C(F)C[C@H]1O[C@H]1S >> F[C@H]1CS[C@@H]2O[C@@H]2C1  277 ± 9  -82 ± 2
C/C=N/OC1(C)CCO1 >> C=C(C)O/N=C/C.C=O  231 ± 3  77 ± 3
C/C=N/OC1(C)CCO1 >> CC#N.CC1(O)CCO1  234 ± 9  -122 ± 3
C/C=N/OC1(C)CCO1 >> C/C=N/OC(C)=O.C=C  250 ± 3  -6 ± 3
C/C=N/OC1(C)CCO1 >> C=C1CCO1.CCN=O  273 ± 3  171 ± 3
C/C=N/OC1(C)CCO1 >> CC1=CCO1.CCN=O  286 ± 3  186 ± 3